Computed reactions and barriers (electronic energies, gas phase; closed-shell steps only; machine-learned potential, ±0.02 eV)

F[CH:2](c1scc[cH:1]1)[F:3]>>F/[CH:2]=C1\SC=C[CH:1]1[F:3]
broken C2–F3; formed C1–F3
barrier 2.97 eV, ΔE +1.14 eV

FC(F)c1cc[cH:2][s:1]1>>FC(F)C1=[SH:1]#[C:2]C=C1
broken C2–H3; formed S1–H3
barrier 3.91 eV, ΔE +3.59 eV

F[CH:2](F)c1cc[cH:1]s1>>F[C:2](F)=C1C=C[CH2:1]S1
broken C2–H3; formed C1–H3
barrier 4.20 eV, ΔE +0.95 eV

F[CH:3](F)[c:2]1ccc[s:1]1>>F[C:3](F)=[CH:2]/C=C\C=[S:1]
broken S1–C2, C3–H4; formed C2–H4
barrier 4.48 eV, ΔE +1.51 eV

FC(F)c1c[cH:1][cH:2][s:3]1>>FC(F)C(C=[C:1]=[CH2:2])=[S:3]
broken C1–H4, C2–S3; formed C2–H4
barrier 4.63 eV, ΔE +2.04 eV

FC(F)[c:2]1[cH:1]cc[s:3]1>>FC(F)[CH:2]=[C:1]=CC=[S:3]
broken C1–H4, C2–S3; formed C2–H4
barrier 4.75 eV, ΔE +2.01 eV